Computed activation energies (gas phase, no zero-point energy; relative to separate molecules; ±4 kJ/mol)

# C#[N+][O-].N#Cc1ccc(Cl)cc1
1. Clc1ccc(-c2ncno2)cc1; activation energy 60 kJ/mol
2. N#CC1=CC=C(Cl)[C@@H]2ON=C[C@H]12; activation energy 85 kJ/mol